Calculated relative energies of isomers, kJ/mol (gas phase, no zero-point energy; best shapes found; machine-learned potential)

CC(=O)CC(C)/C=N/C(C)=O < CC(=O)CCC/C=N/C(C)=O < CC(=O)C[C@@H]1C[C@H]1NC(C)=O < CC(=O)N[C@@H]1C[C@H]1/C=C(/C)O < CC(=O)C[C@@H]1C[C@H]1/N=C(\C)O < CC1=N[C@@H]2C[C@H]2C[C@](C)(O)O1
0, 7 ± 3, 14 ± 3, 24 ± 3, 64 ± 3, 143 ± 3

---

CC(=O)CC(C)CC=O < CO/C=C/CCC(C)=O < COCC/C=C/C(C)=O < C=CCC(OC)C(C)=O < CO[C@@H]1C[C@H]1CC(C)=O < CO[C@@H]1C[C@H]1/C=C(\C)O < C=C(O)C[C@@H]1C[C@H]1OC
0, 80 ± 2, 87 ± 2, 98 ± 2, 120 ± 2, 166 ± 2, 171 ± 2

---

C=C/C=C(/C)P ≈ C/C=C\C(C)=P < CCC1=C(C)P1 < CC=C=C(C)P < CC#CC(C)P
0, 0, 40 ± 2, 48 ± 2, 53 ± 2

---

CCOC(Cl)C=C(C)C < C=C(C)CC(Cl)OCC < CCO/C(Cl)=C\C(C)C < CCO[C@@H](Cl)[C@H]1C[C@@H]1C
0, 4 ± 3, 13 ± 3, 29 ± 3

---

CBOC(C)CO < CBOCCCO < BOC(CC)CO < C[BH2-][O+]1CC1CO
0, 12 ± 2, 49 ± 2, 281 ± 2

---

C=C(NO)/C(CC)=N/C < C=C1NOC1(CC)NC < CC[C@@]1(NC)ON2C[C@H]21 < C=C(N[O-])/C(CC)=[NH+]/C
0, 48 ± 3, 90 ± 3, 146 ± 9